Calculated relative energies of isomers, kcal/mol (gas phase, no zero-point energy; best shapes found; ±0.6 kcal/mol)

isomer,energy
CN1C(=N)CC1C=O,0
C/N=C1/CC=CON1,32
CNC1=CC=CON1,37
C=N[C@]12C[C@H]1CON2,49

isomer,energy
C/N=C1\C=CC(C)C1,0
CNC1=CCC(C)=C1,0
CNC1=CC=C(C)C1,1
CNC1=CC=CC1C,3
CNC1=CC(C)C=C1,3

isomer,energy
CNN1C=C(C)OCC1,0
C=COC(C)/C=N/NC,7
C=C=CN(CCO)NC,31
CN[NH+]1C=C(C)OC[CH-]1,57

isomer,energy
C=C/C=C(\C=C)CBr,0
C=C1C(CBr)=CC1C,10
C=C=C(/C=C/C)CBr,13
C=CC1C(C)=C1CBr,31